Calculated reactions, lowest barriers found (gas phase, electronic energies; reactants and products apart; closed-shell steps only)

**C=C[C@@H]1NC[C@H]1C**
  C=CC.C=CC=N   Ea = 2.87 ± 0.09 eV, reaction energy +0.38 ± 0.02 eV
  C=[C-][C@@H]1[NH2+]C[C@H]1C   Ea = 2.97 ± 0.02 eV, reaction energy +2.82 ± 0.02 eV

* * *

**CB1CC(C)S1**
  C=CC.CB=S   Ea = 1.54 ± 0.02 eV, reaction energy +0.63 ± 0.02 eV
  C=C(C)SBC   Ea = 2.32 ± 0.02 eV, reaction energy +0.59 ± 0.02 eV
  C[B-]1=CC(C)[SH+]1   Ea = 2.71 ± 0.02 eV, reaction energy +1.95 ± 0.02 eV
  C=BSC(C)C   Ea = 3.08 ± 0.02 eV, reaction energy +1.39 ± 0.02 eV

* * *

**C=C(CC)C1(O)CN=C(Cl)C1**
  C=C(Cl)NCC(=O)C(=C)CC   Ea = 2.47 ± 0.03 eV, reaction energy +0.40 ± 0.03 eV
  C=C(CC)C1=CC(Cl)=NC1.O   Ea = 2.68 ± 0.03 eV, reaction energy +0.15 ± 0.03 eV
  C=C(CC)C1=CN=C(Cl)C1.O   Ea = 2.97 ± 0.03 eV, reaction energy +0.25 ± 0.03 eV
  C=NC(Cl)CC(=O)C(=C)CC   Ea = 2.97 ± 0.09 eV, reaction energy +0.37 ± 0.03 eV
  CC[C@@H]1C[C@]2(Cl)C[C@@]1(O)C=N2   Ea = 3.12 ± 0.03 eV, reaction energy -0.35 ± 0.03 eV
  C=CCC.OC1=CC(Cl)=NC1   Ea = 3.19 ± 0.03 eV, reaction energy +0.80 ± 0.03 eV
  C=C(CC)C(=O)C/N=C(\C)Cl   Ea = 3.84 ± 0.03 eV, reaction energy +0.16 ± 0.03 eV

* * *

**CC1COC(=N)OC1**
  CC(CO)COC#N   Ea = 2.82 ± 0.02 eV, reaction energy +0.64 ± 0.02 eV
  C=C(C)COC(N)=O   Ea = 2.89 ± 0.03 eV, reaction energy -0.75 ± 0.02 eV
  CC1CNC(=O)OC1   Ea = 3.27 ± 0.03 eV, reaction energy -1.09 ± 0.02 eV
  C=C(C)COC(=N)O   Ea = 3.36 ± 0.02 eV, reaction energy +0.10 ± 0.02 eV
  N[C@]12C[C@H](CO1)CO2   Ea = 3.69 ± 0.02 eV, reaction energy -0.11 ± 0.02 eV
  CC(C=O)COC=N   Ea = 3.77 ± 0.02 eV, reaction energy +0.21 ± 0.02 eV

* * *

**C/C=C1/COC(=O)P1**
  C[C@@H]1[C@H]2COC(=O)P12   Ea = 2.07 ± 0.09 eV, reaction energy -0.24 ± 0.02 eV
  C/C=C1/COC(O)=P1   Ea = 2.51 ± 0.02 eV, reaction energy +0.46 ± 0.02 eV
  C/C=C(/CO)P=C=O   Ea = 2.62 ± 0.02 eV, reaction energy +0.66 ± 0.02 eV
  C=C[C@@]12CO[C@]1(O)P2   Ea = 3.16 ± 0.02 eV, reaction energy +2.13 ± 0.02 eV
  C/C=C(/C=O)PC=O   Ea = 3.33 ± 0.02 eV, reaction energy +0.72 ± 0.02 eV
  C=CC(=P)COC=O   Ea = 3.72 ± 0.03 eV, reaction energy +0.80 ± 0.02 eV

* * *

**O=C/C=C/C1CCCO1**
  O=CC/C=C\CCC=O   Ea = 2.35 ± 0.02 eV, reaction energy +0.12 ± 0.02 eV
  O=CC=C=CCCCO   Ea = 3.10 ± 0.02 eV, reaction energy +0.92 ± 0.02 eV
  OC=C=CC1CCCO1   Ea = 3.21 ± 0.02 eV, reaction energy +1.11 ± 0.02 eV
  O=C/C=C/C=C/CCO   Ea = 3.59 ± 0.02 eV, reaction energy +0.20 ± 0.02 eV
  C=CCC(O)/C=C/C=O   Ea = 3.69 ± 0.02 eV, reaction energy +0.43 ± 0.02 eV
  CCCO/C=C/C=C=O   Ea = 4.22 ± 0.09 eV, reaction energy +0.75 ± 0.02 eV
  O=CC[C@@H]1[C@H]2CO[C@@H]1C2   Ea = 4.33 ± 0.02 eV, reaction energy +0.81 ± 0.02 eV
  C=CCO/C=C/CC=O   Ea = 4.34 ± 0.02 eV, reaction energy +0.90 ± 0.02 eV

* * *

**CNC1(O)CC(=O)C1**
  C=C(O)CC(=O)NC   Ea = 1.10 ± 0.02 eV, reaction energy -1.03 ± 0.02 eV
  C=C(O)C/C(O)=N/C   Ea = 1.22 ± 0.02 eV, reaction energy -0.36 ± 0.02 eV
  CNC(=O)CC(C)=O   Ea = 1.27 ± 0.02 eV, reaction energy -1.46 ± 0.02 eV
  CN.O=C1CC(=O)C1   Ea = 1.71 ± 0.03 eV, reaction energy +0.62 ± 0.02 eV
  CN=C1CC(=O)C1.O   Ea = 2.39 ± 0.02 eV, reaction energy +0.57 ± 0.02 eV

* * *

**CC(N)/C(N)=C(/O)F**
  CC(N)C(N)=C=O.F   Ea = 2.37 ± 0.02 eV, reaction energy +0.71 ± 0.02 eV

* * *

**CC1SC(C#N)=C(Br)C1=O**
  CC1O/C1=C(\Br)C(=S)C#N   Ea = 2.45 ± 0.03 eV, reaction energy +2.02 ± 0.03 eV
  CC1=C([O-])C(Br)C(C#N)=[S+]1   Ea = 2.57 ± 0.03 eV, reaction energy +1.15 ± 0.03 eV
  Cc1sc(C#N)c(Br)c1O   Ea = 3.00 ± 0.03 eV, reaction energy -0.27 ± 0.03 eV
  N#C[C-]1C(Br)C(=O)C2C[S+]12   Ea = 3.20 ± 0.09 eV, reaction energy +2.09 ± 0.03 eV

* * *

**O=C(CO)ON=S**
  N#SOC(=O)CO   Ea = 0.45 ± 0.02 eV, reaction energy -1.03 ± 0.02 eV
  N#SOCC(=O)O   Ea = 1.16 ± 0.02 eV, reaction energy -1.44 ± 0.02 eV
  O=C(O)CON=S   Ea = 1.63 ± 0.02 eV, reaction energy -0.39 ± 0.02 eV
  O=C(C=[OH+])ON[S-]   Ea = 1.67 ± 0.03 eV, reaction energy +0.99 ± 0.09 eV
  O=C=CO.O=NS   Ea = 2.19 ± 0.02 eV, reaction energy +1.69 ± 0.02 eV

* * *

**C=C(/C(=C\N)[C@@H](C)S)[C@@H](C)F**
  C/C(=C(\C=N)[C@@H](C)S)[C@@H](C)F   Ea = 1.34 ± 0.03 eV, reaction energy +0.04 ± 0.03 eV

* * *

**C=NSCOC.CC(=S)P(C)C**
  C=C(SCNSCOC)P(C)C   Ea = 0.88 ± 0.04 eV, reaction energy -0.60 ± 0.04 eV
  COCSN1CCP(C)C(C)S1   Ea = 3.58 ± 0.04 eV, reaction energy -1.02 ± 0.04 eV